Loss of methanol, calculated barrier and reaction energy (gas phase, electronic energies; relative to separate molecules; products apart, ions in contact; closed-shell steps only)

(barrier, reaction energy; kJ/mol)
COOCC=O.[CH2-][S+](C)C → CO.O=CC=O.[CH2-][S+](C)C: 62 ± 3, -185 ± 3
COOCC(=N)Br → CO.N=C(Br)C=O: 174 ± 9, -190 ± 2
COC(C)(C)C(=C=O)CN → C=C(C)C(=C=O)CN.CO: 252 ± 3, 57 ± 3
COC(S)CSC → CO.CS/C=C/S: 290 ± 2, 67 ± 2
CC[C@@H](F)[C@@H](CCl)OC → CC/C(F)=C\CCl.CO: 318 ± 3, 67 ± 3
COCO/C(C)=[O+]\CC(=O)OC → CO.COCO/C(C)=[O+]\C=C=O: 348 ± 2, 182 ± 2